Isomers by computed energy, kJ/mol (gas phase, electronic energies; best shapes found)

isomer,energy
C/C=C(\C#CS)C(=C=O)OC,0
CC=C=CC(=S)OC#COC,139 ± 3
CC=C=C=C(S)OC#COC,234 ± 3
CC=C=C=C1OC([C]OC)S1,268 ± 3

isomer,energy
N=C/C=C\OC(F)(F)F,0
NC=C=COC(F)(F)F,79 ± 3
FC(F)(F)OC1C=CN1,81 ± 3

isomer,energy
CC(C)=NNSN=S,0
CC(C)(N=N)SN=S,18 ± 9
CC(C)([N+]#N)SN[S-],24 ± 9

isomer,energy
C=C/C=N\C(N)=O,0
NC/C=C\N=C=O,27 ± 2
N=C1N=CCCO1,45 ± 2